Calculated reaction energies (electronic energies, gas phase; relative to separate molecules; products in contact; closed-shell steps only; ±0.8 kcal/mol)

Reactant: C=C1OC1=C=O.N#COC(=S)Cl
Product: C=C1O[C@]12C(=O)S[C@]2(Cl)OC#N
Reaction energy: -55.9 kcal/mol

Reactant: C=C1OC1=C=O.N#COC(=S)Cl
Product: C=C1OC12C(=O)N=C2OC(=S)Cl
Reaction energy: -44.9 kcal/mol

Reactant: C=C1OC1=C=O.N#COC(=S)Cl
Product: N#COC1(Cl)CC(=O)C(=C=O)S1
Reaction energy: -96.8 kcal/mol

Reactant: CSCOC=[N+](C)C
Product: C=O.CSC=[N+](C)C
Reaction energy: 14.0 kcal/mol

Reactant: CSCOC=[N+](C)C
Product: C=[S+]COCN(C)C
Reaction energy: 48.0 kcal/mol

Reactant: CSCOC=[N+](C)C
Product: C=[N+](C)C.CSC=O
Reaction energy: 5.4 kcal/mol

Reactant: CCC1=CSS1.OC1CC=N1
Product: C/C=C1/SS[C@H]1[C@@H]1C[C@H](O)N1
Reaction energy: -19.7 kcal/mol

Reactant: CCC1=CSS1.OC1CC=N1
Product: CC[C@]1(N2C=C[C@H]2O)CSS1
Reaction energy: -12.4 kcal/mol

Reactant: CCC1=CSS1.OC1CC=N1
Product: CC[C@H]1SS[C@@H]1O[C@@H]1CC=N1
Reaction energy: -13.2 kcal/mol